Isomers, calculated energies in kJ/mol (gas phase, electronic energies; best shapes found; ±2 kJ/mol)

| isomer | energy |
|---|---|
| CSNCC(=O)O | 0 |
| OC1(O)CNSC1 | 32 |
| CSNC=C(O)O | 99 |
| CSN1CC1(O)O | 153 |

| isomer | energy |
|---|---|
| OB(O)/C=C/c1ccco1 | 0 |
| C=C=CC(=O)/C=C/B(O)O | 128 |
| OB1OC1Cc1ccco1 | 157 |
| OB1OC1/C=C1/CC=CO1 | 217 |